Computed reactions, easiest found (gas phase, electronic energies; relative to separate molecules; products apart, ions in contact; machine-learned potential)

Start: C=[N+](C)[O-].CSC1CN1
  CS[C-]1C[NH+]1CN(C)O   barrier 30.8 ± 0.6 kcal/mol   energy change 20.0 ± 0.6 kcal/mol
  CSC1CON(C)CN1   barrier 53.1 ± 0.7 kcal/mol   energy change -39.5 ± 0.6 kcal/mol
  CSCN(C)OCC=N   barrier 56.5 ± 2.1 kcal/mol   energy change -26.2 ± 0.6 kcal/mol

Start: C1CN1.C=[N+](C)[O-]
  CN(O)CC1CN1   barrier 45.1 ± 0.5 kcal/mol   energy change -25.4 ± 0.5 kcal/mol

Start: C=[N+](C)[O-].c1cc(C2CN2)ccn1
  CN1CN2C=CC([C@H]3CN3)=C[C@@H]2O1   barrier 18.6 ± 0.9 kcal/mol   energy change 1.7 ± 0.9 kcal/mol
  CN(O)Cc1cc(C2CN2)ccn1   barrier 36.5 ± 1.0 kcal/mol   energy change -23.3 ± 0.9 kcal/mol

Start: C=[N+](C)[O-].NC1CN1
  C=[N+]([CH2-])O.N=CCN   barrier 30.4 ± 0.6 kcal/mol   energy change 19.2 ± 0.6 kcal/mol
  CN(O)C[C@H]1N[C@H]1N   barrier 42.1 ± 0.6 kcal/mol   energy change -21.9 ± 0.6 kcal/mol
  CN(O)CC1(N)CN1   barrier 44.0 ± 0.6 kcal/mol   energy change -24.2 ± 0.6 kcal/mol
  CN1CNC(N)CO1   barrier 50.1 ± 0.6 kcal/mol   energy change -40.4 ± 0.6 kcal/mol
  C=[N+]([CH2-])OC(N)CN   barrier 50.9 ± 0.6 kcal/mol   energy change 0.9 ± 0.6 kcal/mol

Start: O=[O+][O-].OC1CN1
  C=[NH+]C=O.[O-]OO   barrier 22.3 ± 2.1 kcal/mol   energy change -25.7 ± 2.1 kcal/mol
  O=CCNOOO   barrier 26.6 ± 0.8 kcal/mol   energy change -37.6 ± 0.8 kcal/mol

Start: COCC1CN1.O=[O+][O-]
  OOOCOCC1CN1   barrier 17.9 ± 2.1 kcal/mol   energy change -50.8 ± 0.6 kcal/mol
  COCC1(OOO)CN1   barrier 25.4 ± 2.1 kcal/mol   energy change -48.1 ± 0.6 kcal/mol
  COCC1C=[NH+]1.[O-]OO   barrier 26.3 ± 2.1 kcal/mol   energy change 21.9 ± 2.1 kcal/mol
  COC[C@H]1N[C@@H]1OOO   barrier 28.0 ± 2.1 kcal/mol   energy change -46.5 ± 0.6 kcal/mol

Start: Clc1ccc(C2CN2)cc1.O=[O+][O-]
  ClC1=C[C@H]2OOO[C@@]2([C@@H]2CN2)C=C1   barrier 15.0 ± 0.9 kcal/mol   energy change -23.2 ± 0.9 kcal/mol
  ClC1=CC=C([C@H]2CN2)[C@@H]2OOO[C@H]12   barrier 16.6 ± 0.9 kcal/mol   energy change -22.1 ± 0.9 kcal/mol
  OOOC1(c2ccc(Cl)cc2)CN1   barrier 24.1 ± 2.2 kcal/mol   energy change -48.2 ± 0.9 kcal/mol
  Clc1ccc(C2C=[NH+]2)cc1.[O-]OO   barrier 27.5 ± 2.2 kcal/mol   energy change 22.2 ± 2.2 kcal/mol
  OOO[C@H]1N[C@@H]1c1ccc(Cl)cc1   barrier 28.4 ± 2.2 kcal/mol   energy change -46.5 ± 0.9 kcal/mol

Start: C=CC1CN1.O=[O+][O-]
  C1N[C@H]1[C@@H]1COOO1   barrier 4.2 ± 1.1 kcal/mol   energy change -56.3 ± 1.2 kcal/mol
  C=CC1C=[NH+]1.[O-]OO   barrier 27.6 ± 2.1 kcal/mol   energy change 23.1 ± 2.1 kcal/mol

Start: O=COO.[SiH3]C1CN1
  O=CO.[O-][NH+]1CC1[SiH3]   barrier 14.6 ± 0.6 kcal/mol   energy change -12.7 ± 0.6 kcal/mol
  O=CO.O[SiH2]C1CN1   barrier 19.5 ± 0.6 kcal/mol   energy change -102.2 ± 0.6 kcal/mol
  O=CN1CC1[SiH3].OO   barrier 32.6 ± 0.6 kcal/mol   energy change 4.9 ± 0.6 kcal/mol
  OOCO[SiH2]C1CN1   barrier 39.1 ± 0.6 kcal/mol   energy change -31.6 ± 0.6 kcal/mol
  C=O.OO[SiH2]C1CN1   barrier 42.5 ± 0.6 kcal/mol   energy change -12.4 ± 0.6 kcal/mol

Start: CP(C)C1CN1.O=COO
  CP(C)(=O)C1CN1.O=CO   barrier 1.8 ± 0.7 kcal/mol   energy change -98.3 ± 0.7 kcal/mol
  CP(C)C(N)COOC=O   barrier 46.3 ± 0.7 kcal/mol   energy change -26.2 ± 0.7 kcal/mol

Start: C1CN1.O=COO
  O=CO.[O-][NH+]1CC1   barrier 15.9 ± 0.5 kcal/mol   energy change -9.4 ± 0.5 kcal/mol
  OOC(O)N1CC1   barrier 30.0 ± 0.5 kcal/mol   energy change -5.5 ± 0.5 kcal/mol
  OOC1NCCO1   barrier 46.7 ± 0.5 kcal/mol   energy change -24.4 ± 0.5 kcal/mol

Start: O=C(O)C1CN1.Oc1ccccc1
  O=C1C=CC=C[C@H]1C(O)(O)[C@H]1CN1   barrier 35.1 ± 1.0 kcal/mol   energy change 18.1 ± 0.9 kcal/mol
  OC(O)(Oc1ccccc1)C1CN1   barrier 39.4 ± 0.9 kcal/mol   energy change 3.8 ± 0.9 kcal/mol
  O=C(O[C@H]1CC=CC=C1O)[C@H]1CN1   barrier 52.6 ± 0.9 kcal/mol   energy change 17.7 ± 0.9 kcal/mol
  O=C(O[C@H]1C=CC(O)=CC1)[C@H]1CN1   barrier 53.8 ± 0.9 kcal/mol   energy change 18.6 ± 0.9 kcal/mol